Calculated reaction energies (electronic energies, gas phase; products apart; closed-shell steps only; from a machine-learned potential, ±0.4 kcal/mol)

CC(NF)ON
→ CC(N)(F)ON: ΔE -57.0 kcal/mol
→ CC(=N)ON.F: ΔE -44.9 kcal/mol
→ C/C=N\F.NO: ΔE +10.1 kcal/mol
→ CC(F)NON: ΔE -12.5 kcal/mol
→ F.NOC1CN1: ΔE -13.7 kcal/mol


C#CC(C)(C=C)C(N)=O
→ C#CC(C)(C=C)C(=N)O: ΔE +12.9 kcal/mol
→ C#C/C(C)=C\C.N=C=O: ΔE +10.0 kcal/mol
→ C=C=C(C)C=C.N=C=O: ΔE +10.5 kcal/mol
→ C#C/C(C)=C/C.N=C=O: ΔE +11.6 kcal/mol
→ C#CC(C)C=C.N=C=O: ΔE +16.9 kcal/mol


CN(C)C(=O)F
→ CN1CC1=O.F: ΔE +51.2 kcal/mol
→ C/N=C(\F)OC: ΔE +23.9 kcal/mol
→ CN1CC1(O)F: ΔE +41.0 kcal/mol
→ CF.CN=C=O: ΔE +25.0 kcal/mol
→ C=NC.O=CF: ΔE +35.4 kcal/mol
→ C/N=C(/F)OC: ΔE +28.4 kcal/mol
→ CC(=O)N(C)F: ΔE +51.9 kcal/mol


CC(=C=O)C(C)P
→ C[C@H]1P[C@@]1(C)C=O: ΔE -8.7 kcal/mol
→ C[C@H]1PC(=O)[C@@H]1C: ΔE -11.4 kcal/mol
→ C/C=C(/C)C(=O)P: ΔE -4.3 kcal/mol
→ C[C@]1(C=O)C[C@H]1P: ΔE +2.4 kcal/mol
→ C=CP.CC#CO: ΔE +54.0 kcal/mol